Computed activation energies (electronic energies, gas phase; closed-shell steps only)

C[CH:1]([CH3:2])[C:3](=O)C#[C:4]F → C[CH:1]=[CH2:2].O=[C:3]=C=[CH:4]F (loss of propene): broken C1-C3, C2-H5; formed C4-H5; barrier 2.01 ± 0.02 eV

CC(C)[C:1](C#[C:3]F)=[O:2] → CC(C)[C:1]#C[C:3](F)=[O:2] ([1,3] shift of a group): broken C1-O2; formed O2-C3; barrier 2.50 ± 0.03 eV

C[CH:1](C)C(C#CF)=[O:2] → C[C:1](C)=C(C#CF)[OH:2] ([1,3] hydrogen shift): broken C1-H3; formed O2-H3; barrier 3.14 ± 0.02 eV

* * *

C/C(Cl)=N/[O:1][C:2](C)(NO)[NH2:3] → C/C(Cl)=N/[OH:1].C[C:2](NO)=[NH:3] (fragmentation): broken O1-C2, N3-H4; formed O1-H4; barrier 1.69 ± 0.03 eV

* * *

C[CH2:1][O:2][P:3](F)[F:4] → C[CH2:1][F:4].F[P:3]=[O:2] (fragmentation): broken C1-O2, P3-F4; formed C1-F4; barrier 2.91 ± 0.02 eV

FP(F)[O:3][CH2:2][CH3:1] → FP(F)[OH:3].[CH2:1]=[CH2:2] (loss of ethylene): broken C1-H4, C2-O3; formed O3-H4; barrier 2.94 ± 0.02 eV

C[CH2:1][O:2][P:3](F)F → C[CH:1]=[O:2].F[PH:3]F (loss of acetaldehyde): broken C1-H4, O2-P3; formed P3-H4; barrier 3.23 ± 0.02 eV

F[P:2](OC[CH3:1])[F:3] → F[P:2]1OC[CH2:1]1.[FH:3] (loss of hydrogen fluoride): broken C1-H4, P2-F3; formed C1-P2, F3-H4; barrier 3.88 ± 0.02 eV

F[P:4](F)[O:3][CH2:2][CH3:1] → F[P:4](F)[CH3:1].[CH2:2]=[O:3] (loss of formaldehyde): broken C1-C2, O3-P4; formed C1-P4; barrier 4.77 ± 0.02 eV

* * *

C[C@H]1O[C@:2](C)(C#[C:1]C)[C@@H:3]1[OH:4] → CC(O[C:2](C)=C=[CH:1]C)[CH:3]=[O:4] (rearrangement): broken C2-C3, O4-H5; formed C1-H5; barrier 1.55 ± 0.02 eV

CC#C[C@@:1]1(C)[O:2][C@H:3](C)[C@H:4]1O → CC#C/[C:1](C)=[CH:4]\O.C[CH:3]=[O:2] (retro-[2+2] cycloaddition): broken C1-O2, C3-C4; barrier 2.49 ± 0.09 eV

CC#C[C@]1(C)[C@H](O)[C@@H:2]([CH3:3])[O:1]1 → CC#C[C@](C)([C@H](O)[CH:2]=[CH2:3])[OH:1] (rearrangement): broken O1-C2, C3-H4; formed O1-H4; barrier 3.03 ± 0.02 eV

CC#C[C@@:1]1(C)[O:2][C@H:3](C)[C@H:4]1O → C/[CH:3]=[CH:4]/O.CC#C[C:1](C)=[O:2] (retro-[2+2] cycloaddition): broken C1-C4, O2-C3; barrier 3.12 ± 0.02 eV

CC#C[C@@:1]1(C)O[C@H](C)[C@H:2]1[OH:3] → CC#C[C@@H:1](C)O[C@H](C)[CH:2]=[O:3] (rearrangement): broken C1-C2, O3-H4; formed C1-H4; barrier 3.52 ± 0.02 eV

CC#C[C@@]1(C)O[C@H:1](C)[C@H:2]1[OH:3] → CC#CC1(C)O[C:1](C)=[CH:2]1.[OH2:3] (loss of water): broken C1-H4, C2-O3; formed O3-H4; barrier 3.62 ± 0.02 eV

* * *

C=CC(PC)/C([NH2:1])=[N:2]\CC → C=CC(PC)C(=[NH:1])[NH:2]CC ([1,3] hydrogen shift): broken N1-H3; formed N2-H3; barrier 2.11 ± 0.03 eV

* * *

CC[C@@H:1](C(C)=[O:2])[Si@H:3](C)[SH:4] → CC[CH2:1]/C(C)=[O+:2]\[SiH:3](C)[S-:4] (rearrangement): broken C1-Si3, S4-H5; formed C1-H5, O2-Si3; barrier 2.44 ± 0.03 eV

CC[C@@H:1](C(C)=[O:2])[Si@H](C)S → CC/[C:1](=C(\C)[OH:2])[SiH](C)S ([1,3] hydrogen shift): broken C1-H3; formed O2-H3; barrier 2.65 ± 0.03 eV

CC[C@H]([Si@H](C)[SH:3])[C:1](=O)[CH3:2] → CC[C@@H]1[Si@H](C)[S:3][C:1]1=O.[CH4:2] (loss of methane): broken C1-C2, S3-H4; formed C1-S3, C2-H4; barrier 2.93 ± 0.03 eV

CC[C@@H](C([CH3:1])=[O:2])[Si@H](C)S → CC[C@@H](C(=[CH2:1])[OH:2])[Si@H](C)S ([1,3] hydrogen shift): broken C1-H3; formed O2-H3; barrier 2.98 ± 0.03 eV

CC[C@H:1]([Si@H](C)[SH:3])[C:2](C)=O → CC[CH2:1][SiH](C)[S:3][C:2](C)=O (rearrangement): broken C1-C2, S3-H4; formed C1-H4, C2-S3; barrier 3.37 ± 0.03 eV

CC[C@H:1]([Si@H](C)S)[C:2](=O)[CH3:3] → CC[CH2:1][SiH](C)S.O=[C:2]=[CH2:3] (loss of ketene): broken C1-C2, C3-H4; formed C1-H4; barrier 3.99 ± 0.03 eV